Addition, calculated (gas phase, no zero-point energy; relative to separate molecules; closed-shell steps only; from a machine-learned potential)

barrier, reaction energy in kcal/mol
C=CC=C.CC(=O)CC[Si](C)(C)Cl | C=CC(C)OC(=C)CC[Si](C)(C)Cl | 52.3 ± 2.2 | -0.9 ± 0.9
C[Si](C)(Cl)CCC#N.N | C[Si](C)(Cl)CCC(=N)N | 58.4 ± 0.6 | -8.2 ± 0.6
C=CC(=C)OC.C[Si](C)(Cl)CCF | CO/C(C)=C/CC[Si](C)(Cl)CCF | 54.0 ± 0.9 | -18.8 ± 0.9
Cl[C@H]1C=N[C@H]1Cl.NC1=C=NSN1 | N[C@@]1([C@@]2(Cl)N=C[C@@H]2Cl)C=NSN1 | 21.4 ± 0.8 | -51.7 ± 0.8
C=CC[Si](C)(C)Cl.CBC | CBCCCC[Si](C)(C)Cl | 80.3 ± 0.8 | -20.3 ± 0.7
C[Si](C)(Cl)CS.c1ccncc1 | C[Si](C)(Cl)[C@H](S)[C@@H]1C=CCC=N1 | 73.2 ± 0.9 | 7.5 ± 0.8
C=CC(=C)OC.C[Si](C)(Cl)CC=O | CO/C(C)=C/CC(=O)C[Si](C)(C)Cl | 40.2 ± 0.9 | -29.4 ± 0.9
C=C=C/C=C/N.CC(C=O)NN | C=C/C=C\[C@H](N)C(=O)[C@@H](C)NN | 34.1 ± 0.9 | -35.6 ± 0.8
C#CC(S)Cl.O=CC(F)Cl | O[C@H](C=C=C(S)Cl)[C@@H](F)Cl | 25.7 ± 0.7 | -23.9 ± 0.7
C=C=C/C=C/N.CC(C=O)NN | C=C=C=C[C@H](N)OC[C@H](C)NN | 46.4 ± 0.8 | 6.5 ± 0.8